Calculated reaction energies (electronic energies, gas phase; products apart; machine-learned potential, ±0.6 kcal/mol)

reactant: CC#C/C=N/[NH:1][CH2:2][F:3]
product: CC#C/C=N/[N:1]=[CH2:2].[FH:3]
bonds: broken N1-H4, C2-F3; formed F3-H4
reaction energy: +11.2 kcal/mol

reactant: CC#C/[CH:1]=[N:2]/[NH:3]CF
product: CC#C[C:1]#[N:2].FC[NH2:3]
bonds: broken C1-H4, N2-N3; formed N3-H4
reaction energy: -17.1 kcal/mol

reactant: FCN/[N:2]=C/C#C[CH3:1]
product: FCN[NH:2]C=C=C=[CH2:1]
bonds: broken C1-H3; formed N2-H3
reaction energy: +18.2 kcal/mol